Calculated reactions, lowest barriers found (electronic energies, gas phase; products apart; closed-shell steps only; ±0.5 kcal/mol)

C=C(O)C#CCN

| product | barrier (kcal/mol) | reaction energy (kcal/mol) |
|---|---|---|
| CC(=O)C#CCN | 60 | -10 |
| CC(O)=C=C=CN | 63 | 3 |
| CC(O)=C=C1CN1 | 70 | 20 |
| C=C1O/C1=C/CN | 72 | 18 |
| C#CC(=C)O.C=N | 77 | 25 |
| C=C=C=C(O)CN | 77 | 7 |
| C#CC#CCN.O | 82 | 26 |

* * *

C=C1OCOCB1C

| product | barrier (kcal/mol) | reaction energy (kcal/mol) |
|---|---|---|
| C=C1OC=[O+]C[BH-]1C | 41 | 25 |
| C[B-]1=C(C)OC[O+]=C1 | 63 | 9 |
| C=C(OC)B(C)C=O | 67 | 12 |
| C#CB(C)COCO | 77 | 20 |